Easiest reactions found, calculated (gas phase, no zero-point energy; reactants and products apart)

product, barrier, reaction energy (kJ/mol)

Reactions of C=C1[C@H](N)CN[C@@H]1O
C=C(C=O)C(N)CN	174 ± 2	+6 ± 2
C=C1C=NCC1N.O	197 ± 2	+24 ± 2
C=NC(O)/C(C)=C/N	303 ± 9	+39 ± 2
C=C1C=CNC1O.N	305 ± 2	+26 ± 2
C[C@@]12N[C@@H]1CN[C@@H]2O	313 ± 2	+32 ± 2


Reactions of BC(=C)/C=C(\ON)C(C)=S
BC1=C/C(=C(\C)[S-])[O+](N)C1	125 ± 3	+88 ± 3


Reactions of CO/C(Cl)=C(/Br)N(C)S
C/N=C(\Br)C(S)(Cl)OC	174 ± 9	-71 ± 3
CO/C(Cl)=C(/Br)[NH+](C)[S-]	221 ± 3	+60 ± 3
COC(Cl)/C(Br)=[N+](\C)[S-]	229 ± 3	-2 ± 3
COC(C)(Cl)/C(Br)=N/S	333 ± 3	-87 ± 3


Reactions of CP[C@@]1(C)CO[C@H]1O
CPC(C)(C=O)CO	173 ± 2	-51 ± 2
C[PH2]1OC2OCC21C	178 ± 3	+85 ± 2
C=O.CP/C(C)=C\O	227 ± 2	+55 ± 2
C=C(C)PC.O=CO	238 ± 3	-33 ± 2
CPC(C)COC=O	327 ± 2	-89 ± 2


Reactions of C/C(BN)=C/N.C1[B-]23C[N+]12C3
CC1(BN)C(N)C[N+]23C[B-]12C3	60 ± 4	-133 ± 3
C/C(BNB1CN(C)C1)=C/N	164 ± 4	-218 ± 3


Reactions of C=CNSCCN
CC=N.NCC=S	175 ± 2	+45 ± 2
C/C=N/SCCN	253 ± 2	-27 ± 2
C1CNSCCN1	266 ± 2	-29 ± 2
C=CN.C=CNS	341 ± 2	+91 ± 2